Calculated reactions (electronic energies, gas phase; closed-shell steps only; machine-learned potential)

Reactions of O=C(O)CCCCO

| product | barrier (kJ/mol) | kind |
|---|---|---|
| C=C(O)O.C=CCO | 296 ± 1 |  |
| C=CCCC(=O)O.O | 298 ± 1 | loss of water |
| OCCCC=C(O)O | 313 ± 1 | [1,3] hydrogen shift |
| CCCCO.O=C=O | 317 ± 1 | loss of carbon dioxide |
| O.O=C=CCCCO | 329 ± 1 | loss of water |
| OC1CCCC1(O)O | 355 ± 1 |  |
| O.O=C1CCCC1O | 363 ± 1 | loss of water |
| CCCCOC(=O)O | 374 ± 1 |  |
| C=O.CCCC(=O)O | 393 ± 1 | loss of formaldehyde |
| OC[C@@H]1CC[C@H](O)O1 | 436 ± 8 |  |